Calculated relative energies of isomers, kcal/mol (gas phase, electronic energies; best shapes found; machine-learned potential)

isomer,energy
CC#CCOC(C)=O,0.0
C=C=C(C)OC(C)=O,2.4 ± 0.3
CC(=O)OC1=C(C)C1,22.5 ± 0.3
C=C(O)OCC#CC,26.1 ± 0.3
CC1=C=COC1(C)O,44.8 ± 0.3

isomer,energy
CC(=S)/C(=C\N)C(=O)P,0.0
CC1(S)PC(=O)/C1=C/N,2.1 ± 0.6
CC(=S)/C(=C\N)C(O)=P,5.7 ± 0.6
C/C(S)=C(/C=N)C(=O)P,10.6 ± 0.6
CC(=S)C(C=[NH2+])C([O-])=P,45.0 ± 0.7

isomer,energy
CSc1cnn2c1CCCC2,0.0
CS/C(C#N)=C1\CCCCN1,3.0 ± 0.8
CSC(=C=N)C1=NCCCC1,28.6 ± 0.8

isomer,energy
COC/N=C1\CCC(N)=NO1,0.0
COC/N=C1\CCC(=N)NO1,6.1 ± 0.8
COCN=C=CC/C(N)=N\O,22.9 ± 0.8
CC/C(=N\COC)ON=C=N,27.7 ± 0.8

isomer,energy
N=CC1CCC1=C=CCl,0.0
N=CC1(C#CCl)CCC1,6.0 ± 0.6
N[C@H]1[C@@H]2CC[C@]12C#CCl,16.8 ± 0.6

isomer,energy
CC1(C#N)C=C(Br)CCC1=N,0.0
CC(C#N)/C=C(/Br)CCC#N,4.7 ± 0.8
CC/C(Br)=C\C(C)(C#N)C#N,11.2 ± 0.8
CC12C=C(Br)CCC1=NC2=N,21.5 ± 0.8
CC(=C=N)/C=C(/Br)CCC#N,24.8 ± 0.8
CC(=C=N)/C=C(/Br)CC=C=N,52.5 ± 0.8